Isomers, calculated energies in kcal/mol (electronic energies, gas phase; best shapes found; from a machine-learned potential, ±0.6 kcal/mol)

| isomer | energy |
|---|---|
| CC/C(C)=C\C(=N)C(N)=O | 0 |
| CCC(C)=C=C(N)C(N)=O | 13 |
| CC/C(C)=C\C(=[NH2+])C(=N)[O-] | 25 |
| CC/C(C)=C1/C(=N)C1(N)O | 60 |

| isomer | energy |
|---|---|
| CC1=C(C(C)(C)C)SC1S | 0 |
| CC1=CSC1(S)C(C)(C)C | 2 |
| C/C(=C\S)C(=S)C(C)(C)C | 2 |
| C/C(C=S)=C(/S)C(C)(C)C | 5 |

| isomer | energy |
|---|---|
| CO[SiH2]C(C)C(=O)Br | 0 |
| COC(C)(C=O)[SiH2]Br | 18 |
| COC(C)([SiH3])C(=O)Br | 43 |

| isomer | energy |
|---|---|
| C[C@H]1C[SiH2][C@H](C)C(=S)C1 | 0 |
| C=C(C)CC(=S)C(C)[SiH3] | 27 |
| C[C@@H]1CS[C@]2(C1)[SiH2][C@@H]2C | 28 |
| C=C(C)C[C@@]1(S)[SiH2][C@@H]1C | 43 |

| isomer | energy |
|---|---|
| C=CC(=S)NN | 0 |
| C=C/C(S)=N\N | 9 |
| NNC1=CCS1 | 18 |
| C/C=C(/[S-])N=[NH2+] | 22 |
| C/C=C(/[S-])[NH+]=N | 28 |
| [NH2+]=NC1([S-])CC1 | 34 |
| C=C=C(S)NN | 34 |

| isomer | energy |
|---|---|
| C[C@@]12C[C@@H]1SN=C2N | 0 |
| C[C@@]12C[C@@H]1SNC2=N | 11 |
| CC1=C(N)N=S=CC1 | 19 |
| CC12[CH-]C1[SH+]N=C2N | 78 |